Computed activation energies (gas phase, electronic energies; relative to separate molecules; from a machine-learned potential)

**C=C(C)CS(=O)(=O)Cl.C=CC(=C)C**
→ C=CC(=C)CC(C)(C)CS(=O)(=O)Cl: activation energy 164 ± 4 kJ/mol
→ C=CC(C)(C)CC(=C)CS(=O)(=O)Cl: activation energy 167 ± 4 kJ/mol

---

**NC1COOC1**
→ C=O.N=CCO: activation energy 112 ± 2 kJ/mol

---

**CC(=O)N(C)CCN**
→ CN1CCNC1(C)O: activation energy 202 ± 3 kJ/mol
→ CC(=O)N(C)[CH-]C[NH3+]: activation energy 264 ± 2 kJ/mol
→ C=C(O)N(C)CCN: activation energy 274 ± 2 kJ/mol

---

**C#CCCS(=O)(=O)Cl.CN**
→ [CH-]=C(CCS(=O)(=O)Cl)[NH2+]C: activation energy 129 ± 3 kJ/mol
→ C#CCCS(=O)(O)(Cl)NC: activation energy 194 ± 3 kJ/mol
→ C#CCCS(=O)(O)=NC.Cl: activation energy 206 ± 3 kJ/mol

---

**CC[C@@H](C)[C@](C)(F)[C@H](N)O**
→ CC[C@@H](C)[C@](C)(F)C=O.N: activation energy 184 ± 3 kJ/mol
→ CC[C@@H](C)[C@H](C)F.N=CO: activation energy 424 ± 3 kJ/mol
→ C.C[C@@H]1[C@H](C)[C@@]1(F)[C@H](N)O: activation energy 476 ± 9 kJ/mol

---

**CCNC1=C=C(O)CCN1**
→ CCNC1=CC(=O)CCN1: activation energy 99 ± 3 kJ/mol
→ CC/N=C1/C=C(O)CCN1: activation energy 102 ± 3 kJ/mol
→ C=C.N=C1C=C(O)CCN1: activation energy 163 ± 3 kJ/mol
→ CC[NH2+]C1=C=C(O)CC[N-]1: activation energy 203 ± 3 kJ/mol
→ CC[N-]C1=C=C(O)CC[NH2+]1: activation energy 208 ± 3 kJ/mol
→ CCNC1=C=C([O-])CC[NH2+]1: activation energy 238 ± 3 kJ/mol
→ C=C.NC1=C=C(O)CCN1: activation energy 336 ± 3 kJ/mol

---

**CN(C)C(=O)CC#N**
→ CN(C)/C(O)=C\C#N: activation energy 220 ± 2 kJ/mol
→ C[NH+](C)/C([O-])=C/C#N: activation energy 269 ± 2 kJ/mol
→ C/N=C(\CC#N)OC: activation energy 304 ± 2 kJ/mol
→ C=C=NC(=O)N(C)C: activation energy 340 ± 2 kJ/mol
→ CN(C)C(=O)C=C=N: activation energy 362 ± 3 kJ/mol
→ CN1CC(=N)CC1=O: activation energy 382 ± 2 kJ/mol
→ C=NC.N#CC[C]O: activation energy 441 ± 2 kJ/mol

---

**CCC1[SH+][BH-]1C**
→ CCC1SB1C.[H][H]: activation energy 111 ± 2 kJ/mol
→ CBSCCC: activation energy 145 ± 2 kJ/mol
→ CCCB(C)S: activation energy 157 ± 2 kJ/mol
→ CCC(C)BS: activation energy 160 ± 2 kJ/mol